Isomers by computed energy, kJ/mol (gas phase, electronic energies; best shapes found; from a machine-learned potential, ±2 kJ/mol)

CC(=O)C(C)(P)S < CO[C@@]1(C)S[C@H]1P < CO/C(C)=C(\P)S < CO/C(C)=C(\[PH-])[SH2+]
0, 82, 91, 359

CC(=O)OCC(N)=S < CC1(O)NC(=S)CO1 < CC(=O)OCC(=N)S < CC(=O)O/C=C(\N)S < CC1(O)OCC(=N)S1 < C=C(N)SOC(C)=O < C=C1OCC(N)(S)O1
0, 29, 53, 68, 75, 110, 132

CC[C@@H]1CC[C@](C)(O)C1 < CC1CCCC(C)(C)O1 < CCC1CCC(C)(C)O1 < C/C=C/CCC(C)(C)O < C/C=C/CC(C)(C)CO
0, 1, 11, 57, 77

SCC1=CCC=C1Cl < C=C1C(Cl)=CCC1S < ClC12CCC=C1CS2 < ClC1=C2CSC2CC1 < C=CC1(C(=C)Cl)CS1 < C=C=C(Cl)CCC=S
0, 6, 42, 43, 87, 147